Computed reactions, easiest found (gas phase, electronic energies; products apart)

product, reaction energy, barrier (kcal/mol)

Reactions of CCC/N=C(\N)OCC
C=C.CCCNC(N)=O	2 ± 1	48 ± 1
C=C.C=NC(N)OCC	45 ± 1	75 ± 1
CCOC1(N)CCCN1	2 ± 1	82 ± 1
C=C.CCO/C(N)=N/C	28 ± 1	86 ± 2